[R]C=C[O-] ([1,3] hydrogen shift): calculated barriers for 31 substituents R (gas phase, no zero-point energy; closed-shell steps only; lowest routes found)

R = fluoro: [O-]/C=C/F → O/C=[C-]/F

barrier, reaction energy (kJ/mol)
R = dimethylamino, 230 ± 2, 132 ± 2
R = fluoro, 237 ± 1, 132 ± 1
R = hydroxy, 239 ± 1, 131 ± 1
R = tert-butyl, 241 ± 1, 149 ± 1
R = trimethylsilyl, 241 ± 2, 143 ± 2
R = silyl, 241 ± 1, 145 ± 1
R = dimethylphosphino, 244 ± 2, 148 ± 2
R = propynyl, 245 ± 1, 148 ± 1
R = cyano, 245 ± 2, 142 ± 2
R = ethynyl, 245 ± 1, 147 ± 1
R = isopropyl, 248 ± 1, 149 ± 1
R = cyclopropyl, 249 ± 1, 145 ± 1
R = methylsulfinyl, 250 ± 2, 131 ± 2
R = ethyl, 251 ± 1, 154 ± 1
R = benzyl, 252 ± 2, 154 ± 2
R = cyclobutyl, 252 ± 1, 156 ± 1
R = methylthio, 253 ± 2, 148 ± 1
R = propargyl, 253 ± 1, 154 ± 1
R = 2-thienyl, 253 ± 2, 156 ± 2
R = H, 255 ± 1, 164 ± 1
R = acetamido, 257 ± 2, 140 ± 2
R = 4-methoxyphenyl, 257 ± 2, 159 ± 2
R = 4-fluorophenyl, 258 ± 3, 159 ± 3
R = 4-methylphenyl, 260 ± 2, 161 ± 2
R = hydroxymethyl, 260 ± 1, 160 ± 1
R = 4-chlorophenyl, 261 ± 3, 160 ± 3
R = phenyl, 261 ± 2, 162 ± 2
R = 4-(trifluoromethyl)phenyl, 266 ± 4, 161 ± 4
R = 4-pyridyl, 267 ± 3, 163 ± 3
R = formyl, 286 ± 1, 188 ± 1
R = carboxymethyl, 296 ± 1, 197 ± 1